Isomers by computed energy, kcal/mol (electronic energies, gas phase; best shapes found; from a machine-learned potential, ±0.7 kcal/mol)

CC1C=C(CC#N)C(=O)O1  0.0
CC1=CC(CC#N)C(=O)O1  3.1
CC1C/C(=C\C#N)C(=O)O1  3.7
C=C1CC(CC#N)C(=O)O1  5.5
CC(=O)CC(=C=O)CC#N  25.1
CC1=CC(=C=O)CC(=N)O1  28.5
C=C(O)CC(=C=O)CC#N  37.3
CC1(O)CC(=C=O)C=C=N1  70.3

---

C=C(CP(C)C)C(=O)F  0.0
CP1CC(O)=C(CF)C1  5.9
CCP(C)C(=C=O)CF  16.9
CP(C)CC(=C=O)CF  21.2